C[Si](C)(Cl)CCO with 5 partners: lowest calculated barriers found (electronic energies, gas phase; reactants and products apart; closed-shell steps only; ±0.6 kcal/mol)

| partner | products | barrier (kcal/mol) | reaction energy (kcal/mol) |
|---|---|---|---|
| hydroxyborane | C[Si](C)(CCO)[OH+][BH2-]Cl | 22.0 | -6.6 |
| silane | C[Si](C)(Cl)CCO[SiH3].[H][H] | 38.3 | -16.5 |
| N,N-dimethylvinylamine | CC(OCC[Si](C)(C)Cl)N(C)C | 30.9 | -17.1 |
| hydrogen bromide | CCO.C[Si](C)(Cl)Br | 36.5 | -24.4 |
| methanol | COCC[Si](C)(C)Cl.O | 69.1 | -5.1 |